Calculated relative energies of isomers, kcal/mol (gas phase, electronic energies; best shapes found; ±0.6 kcal/mol)

isomer,energy
CCCC1CC=NC1,0.0
CC1CCC=NCC1,1.5
C/C=N\C=C\CCC,16.5
C=C/N=C\CCCC,19.1